Computed reactions, easiest found (gas phase, electronic energies; reactants and products apart)

From C1=CCC=C1.O=CCO

| product | barrier (kJ/mol) | reaction energy (kJ/mol) |
|---|---|---|
| OC[C@H]1O[C@H]2C=C[C@@H]1C2 | 93 ± 2 | -40 ± 2 |
| OC[C@H]1O[C@@H]2C=C[C@H]1C2 | 102 ± 2 | -41 ± 2 |
| OCC(O)C1C=CC=C1 | 118 ± 2 | -61 ± 2 |
| O/C=C\OC1C=CCC1 | 143 ± 2 | -24 ± 2 |
| O=C(CO)C1C=CCC1 | 150 ± 2 | -109 ± 2 |
| OCCOC1C=CC=C1 | 201 ± 2 | -4 ± 2 |

From CC(=O)OCC=O.Oc1ccccc1

| product | barrier (kJ/mol) | reaction energy (kJ/mol) |
|---|---|---|
| CC(=O)OC[C@H](O)[C@@H]1C=CC=CC1=O | 94 ± 2 | 0 ± 2 |
| C[C@H](OCC=O)O[C@@H]1C=CC=CC1=O | 321 ± 3 | 145 ± 2 |
| C[C@H](OCC=O)O[C@H]1C=CC=CC1=O | 329 ± 2 | 149 ± 2 |

From CC(=O)C/C=C\CC=O

| product | barrier (kJ/mol) | reaction energy (kJ/mol) |
|---|---|---|
| CC1=CC=CCC(O)O1 | 127 ± 2 | -13 ± 2 |
| CC(=O)/C=C/[C@H]1C[C@H]1O | 147 ± 2 | 59 ± 2 |
| C=C/C=C/C(C)=O.C=O | 261 ± 2 | 103 ± 2 |
| C=C/C=C/C=O.CC=O | 266 ± 2 | 100 ± 2 |
| CC(=O)C/C=C\C=C\O | 278 ± 2 | 13 ± 2 |
| C/C(O)=C/C=C\CC=O | 282 ± 2 | 24 ± 2 |
| CC(=O)/C=C\C=C/CO | 283 ± 2 | 40 ± 2 |
| C=C/C=C\C(C)=O.C=O | 288 ± 2 | 112 ± 2 |
| C=C(O)C/C=C\CC=O | 295 ± 2 | 39 ± 2 |
| C=C=O.C=CCCC=O | 302 ± 2 | 120 ± 2 |
| C[C@H]1C=C[C@@H](CC=O)O1 | 320 ± 2 | 12 ± 2 |
| C[C@H]1C=C[C@H](CC=O)O1 | 326 ± 8 | 16 ± 2 |

From NC(S)(CF)OO

| product | barrier (kJ/mol) | reaction energy (kJ/mol) |
|---|---|---|
| S.[NH2+]=C(CF)O[O-] | 119 ± 2 | 103 ± 2 |
| NC(=S)CF.OO | 144 ± 2 | 16 ± 2 |
| NC1(CF)OS1.O | 198 ± 9 | -117 ± 2 |
| N=C(S)CF.OO | 220 ± 2 | 72 ± 2 |
| NO.O=C(S)CF | 231 ± 9 | -63 ± 2 |

From CC=O.CCO

| product | barrier (kJ/mol) | reaction energy (kJ/mol) |
|---|---|---|
| CCOC(C)O | 132 ± 1 | -61 ± 1 |
| CCOC(C)=O.[H][H] | 261 ± 1 | -27 ± 1 |
| C.CCOC=O | 278 ± 1 | -66 ± 1 |
| CC(O)CCO | 324 ± 1 | -63 ± 1 |

From F.O=CCc1ccc(C(F)(F)F)cc1

| product | barrier (kJ/mol) | reaction energy (kJ/mol) |
|---|---|---|
| OC(F)Cc1ccc(C(F)(F)F)cc1 | 137 ± 4 | -54 ± 4 |
| O=CCC1(F)C=CC(C(F)(F)F)=CC1 | 248 ± 4 | 80 ± 4 |
| O=CCC1=C[C@H](F)[C@@H](C(F)(F)F)C=C1 | 266 ± 4 | 89 ± 4 |
| O=CC[C@@]1(F)C=C[C@@H](C(F)(F)F)C=C1 | 271 ± 4 | 84 ± 4 |
| O=CC[C@H]1C=CC(C(F)(F)F)=C[C@@H]1F | 277 ± 4 | 89 ± 4 |
| O=CCC1=CCC(F)(C(F)(F)F)C=C1 | 279 ± 4 | 85 ± 4 |

From N=C1[C@H]2[C@H](SBr)[C@@H]12

| product | barrier (kJ/mol) | reaction energy (kJ/mol) |
|---|---|---|
| N=C=C/C=C/SBr | 150 ± 2 | -118 ± 2 |
| N=C1[C@H](Br)[C@@H]1C=S | 250 ± 9 | -35 ± 2 |
| N#C[C@H]1C[C@@H]1SBr | 272 ± 2 | -180 ± 2 |
| NC1=C2[C@H]1[C@H]2SBr | 338 ± 2 | 79 ± 2 |

From Br.O=CCOc1ccccc1

| product | barrier (kJ/mol) | reaction energy (kJ/mol) |
|---|---|---|
| O=CCOC1=CC(Br)CC=C1 | 154 ± 4 | 42 ± 3 |
| O=CCOC1=CC=CC(Br)C1 | 163 ± 4 | 36 ± 4 |
| O=CCOC1=CCC=CC1Br | 171 ± 4 | 48 ± 3 |
| O=CCOC1(Br)C=CC=CC1 | 182 ± 3 | 54 ± 4 |
| O=CCOC1=CCC(Br)C=C1 | 191 ± 4 | 46 ± 4 |
| O=CCOC1=CC=CCC1Br | 193 ± 3 | 43 ± 3 |
| O=CCO[C@@H]1C=C[C@@H](Br)C=C1 | 198 ± 4 | 75 ± 4 |
| O=CCO[C@H]1C=CC=C[C@@H]1Br | 217 ± 3 | 70 ± 3 |